Calculated relative energies of isomers, kcal/mol (gas phase, electronic energies; best shapes found; ±0.5 kcal/mol)

C[C@H]1[C@H](O)CO[C@H]1S  0.0
C[C@@]1(S)COC[C@H]1O  1.2
C=C(O)C(C)(S)CO  3.5
COCC(C)(S)C=O  9.8
CC(S)COCC=O  10.5
COCC(O)C(C)=S  13.2

CC(O)COS[NH2+][O-]  0.0
CC(COS)O[NH2+][O-]  25.6
CC(COS)OON  37.5

O=C1NCCO1  0.0
C/C=N\C(=O)O  7.6
O=C=NCCO  14.6
OC1=NCCO1  15.4

CC1=[O+]CC(CO)O1  0.0
CC1=[O+]CC(O)CO1  2.9
C/C(O)=[O+]/C=C/CO  20.8
C/C(O)=[O+]/CC1CO1  23.1
CC(=O)[OH+]CC1CO1  47.6